Isomers by computed energy, kJ/mol (gas phase, electronic energies; best shapes found; ±2 kJ/mol)

isomer,energy
CC(=O)[C@@]1(N)C[C@H]1C,0
C/C=C\C(N)=C(\C)O,13
C=CC/C(N)=C(/C)O,34
C=C(O)[C@@]1(N)C[C@H]1C,47